Computed reactions and their energies (gas phase, electronic energies; reactants and products apart; closed-shell steps only; machine-learned potential)

CC[C@@H]([SiH3])[C@H](C)O
* C/C=C\CC.O[SiH3], energy change -9.2 ± 0.5 kcal/mol
* C/C=C(\[SiH3])CC.O, energy change 10.8 ± 0.5 kcal/mol
* C=CC([SiH3])CC.O, energy change 13.1 ± 0.5 kcal/mol
* CC=O.CCC[SiH3], energy change 11.7 ± 0.5 kcal/mol
* C.CCC([SiH3])C=O, energy change 8.0 ± 0.5 kcal/mol
* CC[C@H]1[SiH2][C@@H]1C.O, energy change 21.3 ± 0.5 kcal/mol
* C=CO.CCC[SiH3], energy change 20.9 ± 0.5 kcal/mol


CN1OOC1=S
* CN=O.O=C=S, energy change -64.5 ± 0.4 kcal/mol
* C=NC(=S)OO, energy change -29.9 ± 0.4 kcal/mol


CCB1C[C@@H]1C1=C[C@@H](C)[C@@H]1C
* CCB1CC=C=C[C@@H](C)[C@@H]1C, energy change -16.1 ± 0.8 kcal/mol
* C=C(BCC)C1=C[C@@H](C)[C@@H]1C, energy change -12.4 ± 0.8 kcal/mol
* CCB/C=C/C1=C[C@@H](C)[C@@H]1C, energy change -15.0 ± 0.8 kcal/mol


C=CC#CC.CB(CBr)NS
* CC=C=CCN(S)B(C)CBr, energy change -13.2 ± 0.8 kcal/mol


CC1=C(N(C)C)CSC1
* C=C(C(C)C=S)N(C)C, energy change 16.3 ± 0.6 kcal/mol


CB(C#CCCN)CO[SiH3]
* CB1CO[SiH2]/C1=C\CCN, energy change -28.1 ± 0.7 kcal/mol
* C=C=CB(C)CO[SiH3].C=N, energy change 27.6 ± 0.7 kcal/mol
* C=CC#CB(C)CO[SiH3].N, energy change 14.4 ± 0.7 kcal/mol
* CB(/C=C1\CCN1)CO[SiH3], energy change -6.3 ± 0.7 kcal/mol
* CB(CO[SiH3])C1=CNCC1, energy change -25.3 ± 0.7 kcal/mol


CC[C@@H](O)[C@@H](O)C[C@@H](C)N
* CC[C@@H](O)/C=C/[C@@H](C)N.O, energy change 17.6 ± 0.7 kcal/mol
* C=CC[C@H](O)[C@H](O)CC.N, energy change 18.0 ± 0.7 kcal/mol


C=C=C(C#N)SN
* C=C[C-](C#N)[S+]=N, energy change -0.5 ± 0.5 kcal/mol
* C#CC(=S)C#N.N, energy change 16.4 ± 0.5 kcal/mol
* CC#CC#N.N=S, energy change 35.8 ± 2.1 kcal/mol
* C#CC(=C=N)SN, energy change 24.0 ± 0.5 kcal/mol